Calculated relative energies of isomers, kcal/mol (gas phase, no zero-point energy; best shapes found; machine-learned potential, ±0.8 kcal/mol)

C=C(CC)CC(Cl)OC(F)(F)F ≈ C=C[C@H](C)C[C@H](Cl)OC(F)(F)F < FC(F)(F)OC(CCl)C1CCC1 < FC(F)(F)OC(Cl)CC1CCC1
0.0, 0.0, 4.1, 4.8

O=C(O)CC(Cl)Cc1ccc(C(F)(F)F)cc1 < OC(O)=CC(Cl)Cc1ccc(C(F)(F)F)cc1 < OC1(O)C[C@H](Cl)C=C2C=CC(C(F)(F)F)=C[C@@H]21
0.0, 24.6, 33.6